Calculated reaction path (gas phase, no zero-point energy; ±2 kJ/mol)

C=C1SNC1(C)O → C=C(SN)C(C)=O

Start (Å)
C 1.70 -1.12 0.68
C 1.00 -0.03 0.40
S 1.33 1.69 0.32
N -0.44 1.65 0.38
C -0.49 0.18 0.13
C -0.88 -0.18 -1.28
O -1.37 -0.47 0.99
H 1.21 -2.08 0.71
H 2.76 -1.07 0.89
H -0.83 2.17 -0.41
H -0.85 -1.26 -1.41
H -0.20 0.28 -1.99
H -1.90 0.16 -1.47
H -1.18 -0.16 1.88

Saddle point (Å), 167 kJ/mol above the start
C 1.84 -1.15 0.42
C 1.02 -0.11 0.41
S 1.26 1.61 0.69
N -0.49 1.56 0.51
C -0.51 -0.01 0.19
C -0.98 -0.37 -1.19
O -1.28 -0.34 1.23
H 1.44 -2.14 0.22
H 2.89 -1.06 0.65
H -0.88 2.22 -0.15
H -0.92 -1.46 -1.29
H -0.37 0.08 -1.97
H -2.02 -0.08 -1.31
H -1.12 1.01 1.39

Product (Å), -45 kJ/mol from the start
C 1.64 -1.14 1.08
C 0.77 -0.35 0.45
S 1.17 1.32 0.10
N -0.35 2.04 0.43
C -0.53 -0.93 -0.05
C -1.09 -0.47 -1.37
O -1.08 -1.80 0.60
H 1.42 -2.19 1.21
H 2.57 -0.75 1.47
H -0.62 2.64 -0.33
H -0.96 -1.28 -2.08
H -0.60 0.42 -1.75
H -2.16 -0.30 -1.25
H -0.32 2.57 1.29

Bond lengths, start to saddle to product (Å; atoms in order): N4–C5 1.50, 1.60, 3.01; O7–H14 0.96, 1.37, 4.48; N4–H14 2.47, 1.21, 1.01